Computed reactions and their energies (electronic energies, gas phase; reactants and products apart; ±3 kJ/mol)

Reactions of CC(=C=N)SS.S=C=NC1=CC1

| product | reaction energy (kJ/mol) |
|---|---|
| C=C(SS)C(=N)C1(N=C=S)CC1 | -253 |
| CC(=C=N)SSC(=S)N=C1CC1 | -126 |
| C/C(=C\NC1(N=C=S)C=C1)SS | -125 |

Reactions of C/C=C(/C(C)=O)[C@H](O)[C@@H](N)O

| product | reaction energy (kJ/mol) |
|---|---|
| C/C=C(/C(C)=O)C(O)C=O.N | 56 |
| CC/C(=C\O)C(C)=O.N=CO | 43 |
| C/C=C(/C(C)=O)C(O)C=N.O | 64 |

Reactions of C#CC1CCN=NC1

| product | reaction energy (kJ/mol) |
|---|---|
| C#CC1CCC1.N#N | -157 |
| C=NN1C=C=CCC1 | 84 |
| C#CC=C.C=NN=C | 135 |